Calculated start, saddle point and product (gas phase, electronic energies; from a machine-learned potential, ±0.7 kcal/mol)

CN(C)[C@@H]1CO[C@@H](N[N+](=O)[O-])C1 → CN(C)[C@@H]1CO[C@@H](/N=[N+](\[O-])O)C1 ([1,3] hydrogen shift)

Start (Å)
O 0.806 1.480 1.216
C -0.289 1.943 0.450
C -0.900 0.729 -0.260
C 0.042 -0.428 0.079
C 0.690 0.070 1.367
N 0.128 3.043 -0.397
N 1.205 2.832 -1.254
O 1.342 1.721 -1.725
O 1.885 3.813 -1.491
N -0.663 -1.688 0.263
C -1.289 -2.103 -0.983
C 0.260 -2.723 0.704
H -1.026 2.415 1.105
H -1.011 0.902 -1.324
H -1.878 0.517 0.173
H 0.814 -0.517 -0.698
H 1.690 -0.315 1.542
H 0.048 -0.175 2.220
H 0.331 3.897 0.103
H -1.807 -3.047 -0.827
H -0.555 -2.238 -1.791
H -2.019 -1.362 -1.304
H -0.278 -3.664 0.803
H 1.089 -2.871 -0.004
H 0.677 -2.470 1.676

Saddle point (Å), 40 kcal/mol above the start
O 0.814 1.413 1.342
C -0.251 1.923 0.564
C -0.870 0.733 -0.191
C 0.046 -0.447 0.134
C 0.662 0.004 1.454
N 0.245 2.998 -0.264
N 1.111 2.760 -1.221
O 1.514 1.726 -1.678
O 1.469 3.966 -1.613
N -0.679 -1.702 0.257
C -1.285 -2.066 -1.014
C 0.217 -2.766 0.684
H -0.985 2.411 1.206
H -0.954 0.934 -1.256
H -1.863 0.529 0.209
H 0.838 -0.519 -0.625
H 1.649 -0.406 1.651
H -0.013 -0.251 2.278
H 0.640 4.176 -0.635
H -1.817 -3.008 -0.902
H -0.535 -2.182 -1.812
H -1.999 -1.307 -1.324
H -0.339 -3.698 0.749
H 1.054 -2.910 -0.016
H 0.625 -2.546 1.668

Product (Å), 11 kcal/mol from the start
O 0.801 1.361 1.395
C -0.292 1.875 0.664
C -0.870 0.721 -0.174
C 0.047 -0.469 0.122
C 0.682 -0.053 1.446
N 0.139 3.057 -0.080
N 0.999 2.814 -0.969
O 1.520 1.786 -1.347
O 1.416 3.953 -1.650
N -0.684 -1.724 0.228
C -1.284 -2.068 -1.052
C 0.210 -2.796 0.638
H -1.038 2.270 1.352
H -0.914 0.971 -1.231
H -1.875 0.491 0.176
H 0.828 -0.533 -0.648
H 1.682 -0.451 1.605
H 0.031 -0.357 2.273
H 0.919 4.653 -1.199
H -1.823 -3.009 -0.955
H -0.529 -2.179 -1.845
H -1.991 -1.299 -1.356
H -0.347 -3.729 0.689
H 1.048 -2.930 -0.064
H 0.619 -2.593 1.627

Changing bonds at start, saddle and product (Å; atoms numbered as listed): N6–H19 1.01, 1.30, 2.10; O9–H19 2.23, 1.30, 0.97


C/N=C1\C=NNCC1=N → C/N=C1\[CH-][NH+]=NCC1=N ([1,2] hydrogen shift)

Start (Å)
C 2.103 -1.930 -0.043
N 0.700 -1.685 0.259
C 0.215 -0.528 0.011
C 0.948 0.612 -0.562
N 0.430 1.753 -0.879
N -0.891 1.947 -0.631
C -1.479 1.221 0.487
C -1.223 -0.252 0.305
N -2.081 -1.186 0.381
H 2.352 -2.940 0.269
H 2.759 -1.235 0.485
H 2.299 -1.842 -1.113
H 1.992 0.501 -0.816
H -1.088 2.934 -0.635
H -2.545 1.432 0.527
H -1.013 1.534 1.433
H -3.003 -0.799 0.583

Saddle point (Å), 62 kcal/mol above the start
C 2.134 -1.807 0.129
N 0.707 -1.639 0.353
C 0.177 -0.518 0.032
C 0.865 0.624 -0.557
N 0.203 1.673 -0.993
N -1.117 1.984 -0.659
C -1.616 1.153 0.434
C -1.289 -0.302 0.216
N -2.112 -1.268 0.168
H 2.420 -2.806 0.444
H 2.721 -1.085 0.702
H 2.390 -1.693 -0.927
H 1.912 0.592 -0.814
H -0.051 2.761 -0.663
H -2.687 1.319 0.533
H -1.117 1.470 1.361
H -3.063 -0.921 0.302

Product (Å), 14 kcal/mol from the start
C 2.177 -1.689 0.167
N 0.738 -1.621 0.355
C 0.166 -0.505 0.073
C 0.808 0.680 -0.439
N 0.069 1.751 -0.765
N -1.168 2.041 -0.496
C -1.725 1.076 0.441
C -1.314 -0.358 0.207
N -2.091 -1.360 0.128
H 2.525 -2.672 0.470
H 2.701 -0.937 0.763
H 2.448 -1.540 -0.882
H 1.837 0.717 -0.751
H 0.524 2.468 -1.314
H -2.806 1.185 0.433
H -1.354 1.352 1.442
H -3.060 -1.053 0.226

Changing bonds at start, saddle and product (Å; atoms numbered as listed): N6–H14 1.01, 1.32, 1.93; N5–H14 1.94, 1.17, 1.01